Isomers by computed energy, kJ/mol (electronic energies, gas phase; best shapes found; ±2 kJ/mol)

| isomer | energy |
|---|---|
| C=CC(=C)/C(C)=N/O | 0 |
| C=C1C=CC1(C)NO | 97 |
| C=C=C/C=C(\C)NO | 102 |
| C=C=C/C=C(/C)NO | 102 |
| C=C1C[C@H]2ON[C@@]12C | 131 |